Computed reactions and their energies (electronic energies, gas phase; products apart; closed-shell steps only)

Reactant: BC(=C)C
Product: CC1BC1
Reaction energy: +14.6 ± 0.3 kcal/mol

Reactant: BC(=C)C
Product: B=C(C)C
Reaction energy: +19.4 ± 0.3 kcal/mol

---

Reactant: CC[C@H](C)O[C@@H]1CCS1
Product: C=C.CCC(C)OC=S
Reaction energy: +15.2 ± 0.6 kcal/mol

Reactant: CC[C@H](C)O[C@@H]1CCS1
Product: CCC(C)SCCC=O
Reaction energy: -11.0 ± 0.6 kcal/mol

Reactant: CC[C@H](C)O[C@@H]1CCS1
Product: C/C=C/C.OC1CCS1
Reaction energy: +15.8 ± 0.6 kcal/mol

Reactant: CC[C@H](C)O[C@@H]1CCS1
Product: C=COC(C)CC.C=S
Reaction energy: +29.1 ± 0.6 kcal/mol

---

Reactant: C=CC(C)(C)C(F)CF
Product: C=CC(C)(C)/C=C/F.F
Reaction energy: +13.9 ± 0.6 kcal/mol

Reactant: C=CC(C)(C)C(F)CF
Product: CC=C(C)C.F/C=C/F
Reaction energy: +28.9 ± 0.6 kcal/mol

Reactant: C=CC(C)(C)C(F)CF
Product: C=CC(C)(C)C(=C)F.F
Reaction energy: +10.2 ± 0.6 kcal/mol

Reactant: C=CC(C)(C)C(F)CF
Product: CC=C(C)C.F/C=C\F
Reaction energy: +27.9 ± 0.6 kcal/mol

Reactant: C=CC(C)(C)C(F)CF
Product: C[C@H]1C(C)(C)[C@@]1(F)CF
Reaction energy: +5.6 ± 0.6 kcal/mol

Reactant: C=CC(C)(C)C(F)CF
Product: C=CC(C)(C)CC(F)F
Reaction energy: -8.2 ± 0.6 kcal/mol

Reactant: C=CC(C)(C)C(F)CF
Product: CC1(C)CC[C@H](F)[C@H]1F
Reaction energy: -18.6 ± 0.7 kcal/mol

Reactant: C=CC(C)(C)C(F)CF
Product: C=C.C=C(C)C(F)CF
Reaction energy: +26.0 ± 0.6 kcal/mol